Loss of acetaldehyde, calculated reaction energy and barrier (gas phase, electronic energies; products apart; closed-shell steps only)

(reaction energy, barrier; kcal/mol)
CCOC(C)C(=C=N)OCF | C/C=C(\C=N)OCF.CC=O | -9.0 ± 0.8 | 46.5 ± 0.8
C[C@@H](O)N(N)[C@@H](C)O | CC(O)NN.CC=O | 13.4 ± 0.6 | 46.7 ± 0.6
C=CO[C@@]1(C)C[C@@H]1O | CC1=C(O)C1.CC=O | 28.1 ± 0.3 | 61.5 ± 0.3
CC[C@@H](C=O)[C@@H](C)O | CC=O.CCCC=O | 15.3 ± 0.3 | 89.3 ± 0.3
CCC(=N)C(C)O | CC=O.CCC=N | 19.1 ± 0.5 | 94.2 ± 0.5
CC(O)C(=O)CO | CC=O.O=CCO | 20.6 ± 0.3 | 97.2 ± 0.3